Easiest reactions found, calculated (gas phase, electronic energies; products apart; closed-shell steps only)

# C=C(NC)SC(C)CS
  C/N=C(/C)SC(C)CS   Ea = 58 ± 1 kcal/mol   ΔE -5 ± 1 kcal/mol
  C=C([N-]C)[SH+]C(C)CS   Ea = 62 ± 1 kcal/mol   ΔE +55 ± 1 kcal/mol
  CNC(=S)CC(C)CS   Ea = 65 ± 2 kcal/mol   ΔE -17 ± 1 kcal/mol
  CN[C@H]1CSC[C@H](C)S1   Ea = 70 ± 2 kcal/mol   ΔE -14 ± 1 kcal/mol
  C=C(S)NC.C=CCS   Ea = 73 ± 1 kcal/mol   ΔE +25 ± 1 kcal/mol
  C=C(C)SC(=C)NC.S   Ea = 75 ± 1 kcal/mol   ΔE +20 ± 1 kcal/mol
  C=C(NC)SCC.C=S   Ea = 86 ± 1 kcal/mol   ΔE +29 ± 1 kcal/mol

* * *

# CP1SC1N
  CP(=S)=CN   Ea = 20 ± 1 kcal/mol   ΔE +4 ± 1 kcal/mol
  C=PC(N)S   Ea = 61 ± 1 kcal/mol   ΔE +26 ± 1 kcal/mol